Isomers by computed energy, kJ/mol (gas phase, no zero-point energy; best shapes found; ±2 kJ/mol)

CC(=O)CC1/C=C\C=C\CCC1  0
CC(=O)C/C=C/C=C\C1CCC1  9
CC(=O)CC1/C=C/C=C/CCC1  216

CSO/C=C(\C)CF  0
C/C(=C\S(C)=O)CF  3
[CH2-]/C(=C\[S+](C)O)CF  104
C[S+]1[CH-]C(CF)CO1  119
[CH2-][S+](O)/C=C(\C)CF  123
C/C(=[C-]\[S+](C)O)CF  152